Calculated start, saddle point and product (gas phase, electronic energies; ±0.5 kcal/mol)

O=C1N=C2SCC12 → O=C=NC1=CCS1 (ring opening)

Start (Å)
O -2.2 0.2 -1.4
C -1.1 0.5 -0.9
N 0.1 1.2 -1.5
C 0.7 0.9 -0.5
S 2.1 0.0 0.1
C 0.6 -0.9 0.7
C -0.3 0.3 0.4
H 0.7 -1.2 1.8
H 0.4 -1.8 0.1
H -0.7 0.8 1.3

Saddle point (Å), 9 kcal/mol above the start
O -2.1 0.6 -1.8
C -1.1 0.8 -1.2
N 0.1 1.5 -1.4
C 0.6 0.8 -0.4
S 2.0 -0.2 0.0
C 0.5 -1.0 0.9
C -0.4 0.1 0.4
H 0.7 -1.1 2.0
H 0.3 -2.0 0.4
H -0.9 0.7 1.2

Product (Å), -40 kcal/mol from the start
O -2.1 2.0 -2.4
C -1.1 1.5 -1.9
N -0.1 1.0 -1.5
C 0.3 0.2 -0.4
S 1.9 -0.4 -0.1
C 0.8 -1.0 1.3
C -0.4 -0.3 0.6
H 1.2 -0.6 2.2
H 0.8 -2.1 1.3
H -1.4 -0.2 1.0

Changing bonds at start, saddle and product (Å; atoms numbered as listed): C2-C7 1.57, 1.94, 3.19


COC1=COCC(O)=C1 → C=C(O)/C=C(\C=O)OC (ring opening)

Start (Å)
C -0.8 -1.5 2.3
O -0.2 -0.3 1.9
C 0.1 -0.2 0.5
C -0.3 -1.0 -0.4
O -0.0 -0.8 -1.7
C -0.0 0.6 -2.1
C 0.8 1.4 -1.1
O 1.4 2.4 -1.7
C 0.8 1.0 0.2
H -0.9 -1.4 3.4
H -0.2 -2.4 2.0
H -1.8 -1.5 1.8
H -0.8 -2.0 -0.2
H -1.1 1.0 -2.1
H 0.4 0.7 -3.1
H 1.9 2.9 -1.0
H 1.4 1.6 0.9

Saddle point (Å), 32 kcal/mol above the start
C -0.9 -1.4 2.2
O -0.3 -0.2 1.8
C -0.1 -0.0 0.5
C -0.2 -1.1 -0.4
O -0.2 -0.9 -1.7
C -0.2 1.0 -2.1
C 0.7 1.5 -1.2
O 1.8 2.2 -1.6
C 0.6 1.2 0.2
H -1.2 -1.3 3.3
H -0.3 -2.3 2.1
H -1.8 -1.6 1.6
H -0.0 -2.1 -0.1
H -1.2 1.0 -1.8
H 0.1 1.0 -3.1
H 2.6 2.1 -1.0
H 1.2 1.6 0.9

Product (Å), +8 kcal/mol from the start
C -1.0 -1.1 2.3
O 0.2 -0.5 1.8
C 0.2 -0.3 0.5
C 0.2 -1.6 -0.3
O -0.2 -1.7 -1.4
C -0.1 1.1 -2.4
C 0.6 1.4 -1.4
O 1.5 2.4 -1.5
C 0.4 0.9 0.0
H -0.8 -1.2 3.4
H -1.2 -2.0 1.8
H -1.8 -0.4 2.2
H 0.6 -2.4 0.3
H -0.9 0.3 -2.4
H 0.1 1.5 -3.4
H 2.2 2.4 -0.7
H 0.5 1.7 0.8

Changing bonds at start, saddle and product (Å; atoms numbered as listed): O5-C6 1.42, 1.94, 2.97


NC1=NN1CO → C=O.NC1=NN1 (loss of formaldehyde)

Start (Å)
N -1.9 0.5 -0.3
C -0.9 -0.1 0.4
N -0.4 -0.3 1.6
N 0.1 -1.0 0.1
C 1.4 -0.4 -0.3
O 1.5 1.0 -0.1
H -2.6 0.9 0.3
H -2.1 0.2 -1.2
H 2.2 -0.9 0.1
H 1.4 -0.5 -1.4
H 1.3 1.1 0.9

Saddle point (Å), 25 kcal/mol above the start
N -1.9 0.3 -0.3
C -0.8 -0.2 0.4
N -0.2 0.0 1.5
N 0.2 -1.1 0.3
C 1.6 -0.1 -0.4
O 1.6 0.9 0.3
H -2.4 1.0 0.1
H -2.1 -0.2 -1.2
H 2.3 -0.9 -0.2
H 1.2 -0.1 -1.5
H 0.7 0.7 1.2

Product (Å), +14 kcal/mol from the start
N -2.1 0.3 -0.2
C -1.0 -0.3 0.4
N -0.3 -0.1 1.5
N -0.1 -1.2 0.2
C 2.1 0.1 -0.6
O 1.9 1.1 -0.0
H -2.6 0.8 0.3
H -2.5 -0.2 -1.0
H 2.6 -0.8 -0.1
H 1.8 -0.1 -1.7
H 0.4 0.6 1.3

Bond lengths, start to saddle to product (Å; atoms in order): N4-C5 1.47, 1.82, 2.70; O6-H11 0.96, 1.38, 2.10; N3-H11 2.34, 1.15, 1.03